Reactions found by calculation (electronic energies, gas phase; products apart; machine-learned potential, ±0.6 kcal/mol)

reactant: CC(C)[NH:1][CH2:2][O:3]C=[NH:4]
product: C(=[O:3])[NH2:4].CC(C)[N:1]=[CH2:2]
bonds: broken N1–H5, C2–O3; formed N4–H5
barrier: 21.9 kcal/mol
reaction energy: 3.8 kcal/mol

reactant: C[CH:1]([CH3:2])[NH:3]COC=N
product: C[CH:1]=[CH2:2].N=COC[NH2:3]
bonds: broken C1–N3, C2–H4; formed N3–H4
barrier: 77.6 kcal/mol
reaction energy: 20.5 kcal/mol